Calculated reaction path (gas phase, no zero-point energy; ±2 kJ/mol)

C=C(CNCC)OC → C=C(C)OC.CC=N

21
reactant, positions in Å
C 1.68 1.00 -0.42
C 0.42 1.03 0.02
C 0.05 0.66 1.43
N -0.86 -0.48 1.51
C -0.25 -1.75 1.13
C -0.51 -2.10 -0.33
O -0.67 1.39 -0.69
C -0.43 1.75 -2.04
H 2.46 0.69 0.25
H 1.96 1.28 -1.43
H 0.98 0.49 1.98
H -0.46 1.52 1.88
H -1.21 -0.54 2.45
H 0.84 -1.74 1.31
H -0.67 -2.53 1.76
H -0.05 -3.06 -0.58
H -1.58 -2.18 -0.51
H -0.11 -1.34 -0.99
H -1.40 2.00 -2.46
H 0.01 0.92 -2.59
H 0.23 2.62 -2.10

21
transition state, 231 kJ/mol above the reactant
C 1.45 0.29 0.01
C 0.38 1.19 0.19
C -0.23 1.19 1.44
N -0.90 -0.65 1.68
C -0.26 -1.56 0.89
C -1.00 -1.99 -0.35
O -0.42 1.60 -0.84
C 0.17 1.60 -2.13
H 2.15 0.25 0.84
H 1.90 0.16 -0.96
H 0.43 1.16 2.30
H -1.15 1.74 1.57
H -0.53 -0.72 2.63
H 0.79 -0.85 0.30
H 0.33 -2.32 1.40
H -0.34 -2.51 -1.04
H -1.83 -2.65 -0.10
H -1.42 -1.11 -0.85
H -0.52 2.14 -2.77
H 0.30 0.59 -2.51
H 1.13 2.11 -2.12

21
product, +45 kJ/mol relative to the reactant
C 1.57 0.35 -0.03
C 0.54 1.43 0.18
C 0.39 2.11 1.31
N -1.25 -1.18 1.81
C -0.90 -2.21 1.16
C -1.40 -2.45 -0.23
O -0.33 1.65 -0.85
C 0.22 1.66 -2.15
H 2.07 0.15 0.91
H 2.32 0.64 -0.76
H 1.00 1.89 2.16
H -0.38 2.86 1.39
H -0.81 -1.17 2.73
H 1.09 -0.56 -0.38
H -0.22 -2.96 1.57
H -0.57 -2.58 -0.92
H -1.98 -3.38 -0.26
H -2.02 -1.62 -0.55
H -0.58 1.92 -2.83
H 0.62 0.68 -2.44
H 1.02 2.41 -2.23

Changing bonds at start, saddle and product (Å; atoms numbered as listed): C3–N4 1.46, 1.97, 3.71; C5–H14 1.10, 1.40, 3.00; C1–H14 3.35, 1.35, 1.09


O=C1OC(Br)=C2C=C12 → O=C1C=C=C=C(Br)O1

9
reactant, positions in Å
O -2.27 -0.44 -1.20
C -1.27 -0.13 -0.62
O -1.07 1.09 -0.03
C 0.22 1.13 0.55
Br 0.60 2.76 1.37
C 0.93 0.04 0.41
C 1.15 -1.30 -0.03
C -0.03 -0.90 -0.39
H 1.89 -2.08 -0.03

9
transition state, 274 kJ/mol above the reactant
O -1.94 -0.51 -1.44
C -0.89 -0.29 -0.94
O -0.71 0.91 -0.21
C 0.25 1.03 0.77
Br 0.16 2.71 1.58
C 1.08 0.02 1.06
C 0.94 -0.91 0.12
C 0.41 -1.09 -1.10
H 0.54 -2.02 0.19

9
product, -75 kJ/mol relative to the reactant
O -1.82 -0.49 -1.40
C -0.86 -0.35 -0.71
O -0.74 0.88 0.01
C 0.30 1.16 0.83
Br 0.15 2.83 1.63
C 1.27 0.25 0.97
C 1.13 -0.83 0.31
C 0.23 -1.33 -0.53
H 0.18 -2.27 -1.06

Changing bonds at start, saddle and product (Å; atoms numbered as listed): C6–C8 1.56, 2.52, 2.42; C7–H9 1.08, 1.18, 2.20; C8–H9 2.29, 1.60, 1.08